Calculated reaction energies (electronic energies, gas phase; products apart; from a machine-learned potential, ±0.6 kcal/mol)

Start: O[C@]1(Cl)CO[C@H]2C[C@H]21
* Cl.O=C1CO[C@H]2C[C@@H]12, reaction energy 6.8 kcal/mol  (loss of hydrogen chloride)
* Cl.OC1=CO[C@H]2C[C@@H]12, reaction energy 19.9 kcal/mol  (loss of hydrogen chloride)
* C=C1COCC1(O)Cl, reaction energy -5.8 kcal/mol
* Cl.O=C1CC=COC1, reaction energy -5.0 kcal/mol  (loss of hydrogen chloride)
* ClC1=CO[C@H]2C[C@@H]12.O, reaction energy 14.8 kcal/mol  (loss of water)
* OCC(O)(Cl)C1C=C1, reaction energy 27.3 kcal/mol
* CO[C@H]1C[C@H]1C(=O)Cl, reaction energy -1.2 kcal/mol
* ClC1=C2CC2OC1.O, reaction energy 53.8 kcal/mol  (loss of water)